[1,5] hydrogen shift: 6 computed examples (electronic energies, gas phase; closed-shell steps only; from a machine-learned potential)

(barrier, reaction energy; kcal/mol)
C=C(C)/C(CF)=C(\C)F → C=C(F)C(CF)=C(C)C: 40.1 ± 0.6, +2.1 ± 0.6
C=C1NC=C(N)C1=O → C=C1N=CC(N)=C1O: 114.6 ± 2.1, +8.6 ± 0.6
C=C/C(N=O)=C(\C)CC → C=CC(=N/O)/C(C)=C/C: 21.2 ± 0.6, -16.1 ± 0.6
C/C(=C\F)C/C(N)=N/C#N → C/C(=C\F)CC(=N)N=C=N: 40.8 ± 0.7, +17.0 ± 0.7
C/C=C/C=C\C=O → CC/C=C\C=C=O: 33.6 ± 0.3, +3.2 ± 0.3
C=C(/N=C\C)/C(C)=C/C(C)P → C=C/N=C(C)/C(C)=C/C(C)P: 42.6 ± 0.8, -1.2 ± 0.8